Lowest calculated barriers found (gas phase, no zero-point energy; reactants and products apart; from a machine-learned potential, ±4 kJ/mol)

CC(O)NCP.CSOC(C)=O

| product | barrier (kJ/mol) | reaction energy (kJ/mol) | kind |
|---|---|---|---|
| CC(=O)OC(C)NCP.CSO | 161 | -14 |  |